Calculated reactions, lowest barriers found (gas phase, electronic energies)

# CN/C=N/C1=NOC1C

| product | reaction energy (kJ/mol) | barrier (kJ/mol) |
|---|---|---|
| C/C=C(N=O)\N=C\NC | 35 ± 9 | 154 ± 3 |
| C=CC(/N=C/NC)=N\O | -24 ± 3 | 261 ± 3 |
| C=CC(=N\[O-])/[NH+]=C/NC | 109 ± 3 | 315 ± 3 |